Isomers by computed energy, kJ/mol (electronic energies, gas phase; best shapes found; from a machine-learned potential, ±3 kJ/mol)

| isomer | energy |
|---|---|
| C=C/C(C)=C(/N)C=C | 0 |
| C=CC(=C)C(=N)CC | 1 |
| C=C1C(C)=C(N)C1C | 13 |
| C#C/C(C)=C(\N)CC | 46 |
| C=C=C(C)/C(N)=C\C | 64 |
| C=C=C(C)/C([NH3+])=[C-]\C | 335 |

| isomer | energy |
|---|---|
| CC(=O)C(C)CBr | 0 |
| C=C(CBr)C(C)O | 67 |
| C/C=C(\CO)CBr | 72 |
| C[C@@H]1O[C@@]1(C)CBr | 92 |

| isomer | energy |
|---|---|
| O=C(/C(Cl)=N/NS)C(O)CCl | 0 |
| O/C(=C(Cl)/N=N/S)C(O)CCl | 29 |
| O=C([C@H](Cl)/N=[NH+]\[S-])[C@@H](O)CCl | 41 |
| O=C1[C@@H](CCl)O[C@]1(Cl)NNS | 92 |
| O=C(/C(Cl)=[NH+]/N[S-])C(O)CCl | 98 |

| isomer | energy |
|---|---|
| O=C/C=C(/C=S)CC=O | 0 |
| O=CC1OCC=C1C=S | 16 |
| O=CCC1=CSC1C=O | 20 |
| SC1OC=C2OCC=C21 | 51 |
| C1=C2[C@@H]3CO[C@H]2[C@@H](O3)S1 | 172 |